Partners for C#CCC=N: lowest computed barriers found (gas phase, no zero-point energy; relative to separate molecules; machine-learned potential, ±0.7 kcal/mol)

- aniline → N=CCC1=C[C@H]2C=C[C@@H]1C(N)=C2 (barrier 38.9 kcal/mol, reaction energy -6.6 kcal/mol)
- hydrogen cyanide → N=CC=C=CC=N (barrier 34.2 kcal/mol, reaction energy -14.2 kcal/mol)
- imidazole → C#CC[C@H](N)[C@@H]1C=NC=N1 (barrier 25.6 kcal/mol, reaction energy -5.4 kcal/mol)
- vinyl alcohol → C#CCC(N)CC=O (barrier 15.0 kcal/mol, reaction energy -27.9 kcal/mol)
- cyclopentadiene → C#CC[C@H]1N[C@H]2C=C[C@@H]1C2 (barrier 21.8 kcal/mol, reaction energy -16.5 kcal/mol)
- phosphoric acid → C#CCC(N)OP(=O)(O)O (barrier -2.9 kcal/mol, reaction energy -15.3 kcal/mol)